Easiest calculated reactions found for CSCC(=O)F, by partner (gas phase, no zero-point energy; reactants and products apart; ±0.7 kcal/mol)

- ammonia → CSCC(N)=O.F (barrier 26.5 kcal/mol, reaction energy -9.1 kcal/mol)
- phenol → CSCC(O)(F)Oc1ccccc1 (barrier 39.1 kcal/mol, reaction energy -3.8 kcal/mol)
- nitrone → CSCC(=O)ON(C)CF (barrier 27.2 kcal/mol, reaction energy -18.8 kcal/mol)
- ethanol → CCOC(O)(F)CSC (barrier 35.1 kcal/mol, reaction energy -8.0 kcal/mol)
- 1,3-butadiene → CSCC1(F)CC=CCO1 (barrier 31.6 kcal/mol, reaction energy -17.3 kcal/mol)
- dimethylamine → CSCC(O)(F)N(C)C (barrier 27.2 kcal/mol, reaction energy -9.9 kcal/mol)